Substituent effects on [R]C=C=O with methyl vinyl ether (addition), calculated (electronic energies, gas phase; relative to separate molecules; lowest routes found)

R = chloromethyl: C=COC.O=C=CCCl → COC(C)OC#CCCl

R,barrier / kcal/mol,reaction energy / kcal/mol
trifluoromethoxy,37.4 ± 0.8,9.0 ± 0.9
dimethylphosphino,37.8 ± 0.7,8.9 ± 0.7
dihydroxyboryl,38.1 ± 0.7,10.4 ± 0.7
chloro,38.7 ± 0.6,9.3 ± 0.6
fluoromethyl,38.7 ± 0.6,10.2 ± 0.6
chloromethyl,39.9 ± 0.7,9.7 ± 0.6
cyclopropyl,40.0 ± 0.4,7.6 ± 0.4
H,40.7 ± 0.3,11.7 ± 0.3
aminomethyl,43.2 ± 0.7,8.9 ± 0.6